Calculated reactions, lowest barriers found (gas phase, no zero-point energy; products apart; closed-shell steps only; machine-learned potential)

C=C[C@@](C)(C=O)[C@@](C)(S)Cl

| product | barrier (kcal/mol) | reaction energy (kcal/mol) | kind |
|---|---|---|---|
| C=CC(C)(C=O)C(C)=S.Cl | 41.5 ± 0.7 | +11.8 ± 0.7 | loss of hydrogen chloride |


C=CC(OC)OC(=C)CN

| product | barrier (kcal/mol) | reaction energy (kcal/mol) | kind |
|---|---|---|---|
| CO/C=C/CCC(=O)CN | 25.4 ± 0.7 | -20.3 ± 0.7 | [3,3] sigmatropic shift |
| COC1=CCCC(CN)O1 | 66.3 ± 0.7 | -25.8 ± 0.7 |  |
| C=CC(=O)OC.C=CCN | 72.0 ± 2.1 | -12.5 ± 0.7 |  |
| C=C=CN.C=CC(O)OC | 84.8 ± 0.7 | +26.1 ± 0.7 |  |


OCCCCCF

| product | barrier (kcal/mol) | reaction energy (kcal/mol) | kind |
|---|---|---|---|
| C=CCCCO.F | 62.8 ± 0.5 | +12.1 ± 0.5 | loss of hydrogen fluoride |
| C=CCCCF.O | 71.5 ± 0.5 | +11.0 ± 0.5 | loss of water |
| O=CCCCCF.[H][H] | 91.9 ± 0.5 | +22.8 ± 0.5 | loss of hydrogen |
| C=O.CCCCF | 93.0 ± 0.5 | +17.8 ± 0.5 | loss of formaldehyde |
| C=C.C=O.CCF | 97.6 ± 0.5 | +43.0 ± 0.5 |  |
| CC=O.CCCF | 102.5 ± 0.5 | +9.3 ± 0.5 | loss of acetaldehyde |


C=C[Si](C)(CO)NBC

| product | barrier (kcal/mol) | reaction energy (kcal/mol) | kind |
|---|---|---|---|
| C.C=C[Si]1(C)COBN1 | 41.4 ± 0.6 | -23.9 ± 0.6 | loss of methane |
| C=CC[Si](C)(O)NBC | 62.5 ± 0.6 | -44.3 ± 0.6 |  |
| CBN[Si]1(C)CCOC1 | 63.6 ± 0.6 | -8.6 ± 0.6 |  |
| C=C[Si](O)(CC)NBC | 67.7 ± 0.7 | -39.7 ± 0.6 |  |


C=C1CC[C@@H](C)[C@@H]1NN

| product | barrier (kcal/mol) | reaction energy (kcal/mol) | kind |
|---|---|---|---|
| C=C1CCC(C)C1=N.N | 66.7 ± 0.6 | -17.1 ± 0.6 | loss of ammonia |
| C=CCCC(C)/C=N/N | 95.4 ± 0.6 | +6.9 ± 0.6 |  |


CC(=O)CCCCF

| product | barrier (kcal/mol) | reaction energy (kcal/mol) | kind |
|---|---|---|---|
| C=C(C)O.C=CCF | 61.6 ± 0.6 | +35.6 ± 0.6 |  |
| C=CCCC(C)=O.F | 62.6 ± 0.6 | +12.6 ± 0.6 | loss of hydrogen fluoride |
| C=C(O)CCCCF | 69.2 ± 0.6 | +11.4 ± 0.6 | [1,3] hydrogen shift |
| C/C(O)=C\CCCF | 69.2 ± 0.6 | +11.6 ± 0.6 | [1,3] hydrogen shift |
| C/C(O)=C/CCCF | 72.4 ± 0.6 | +10.3 ± 0.6 | [1,3] hydrogen shift |
| C[C@@]1(O)CCC[C@H]1F | 79.3 ± 2.1 | -5.5 ± 0.6 |  |
| C.O=C=CCCCF | 89.4 ± 0.6 | +26.7 ± 0.6 | loss of methane |
| C[C@@]1(O)CC[C@@H]1CF | 92.3 ± 0.6 | +14.7 ± 0.6 |  |
| C=CCC(C)=O.CF | 97.2 ± 0.6 | +27.2 ± 0.6 | loss of fluoromethane |
| CCCC(F)C(C)=O | 101.9 ± 0.6 | -1.3 ± 0.6 |  |